Calculated reactions, lowest barriers found (electronic energies, gas phase; reactants and products apart; from a machine-learned potential)

Reactions of CCC(N)(O)CN=C=O
  CCC(=O)CN=C=O.N   barrier 41.9 ± 0.6 kcal/mol   energy change 8.2 ± 0.6 kcal/mol
  CCC1(N)CN=C(O)O1   barrier 52.7 ± 0.6 kcal/mol   energy change -1.0 ± 0.6 kcal/mol
  CCC1(O)CN=C(O)N1   barrier 52.9 ± 0.6 kcal/mol   energy change -1.5 ± 0.6 kcal/mol
  CCC(=N)CN=C=O.O   barrier 55.6 ± 0.6 kcal/mol   energy change 13.7 ± 0.7 kcal/mol
  CCC1(N)CNC(=O)O1   barrier 65.3 ± 0.6 kcal/mol   energy change -16.0 ± 0.6 kcal/mol
  C=NC=O.CCC(N)=O   barrier 66.6 ± 0.7 kcal/mol   energy change 20.6 ± 0.7 kcal/mol
  CCC1(O)CNC(=O)N1   barrier 67.7 ± 0.6 kcal/mol   energy change -17.8 ± 0.6 kcal/mol
  C=NC=O.CCC(=N)O   barrier 75.2 ± 0.7 kcal/mol   energy change 31.8 ± 0.6 kcal/mol


Reactions of C=C1CBN1.ClCC1CCO1
  C=C1C[BH-]2OC(CCl)CC[NH+]21   barrier 37.6 ± 0.8 kcal/mol   energy change -45.5 ± 0.8 kcal/mol


Reactions of NCNC(N)(CN)CO
  C=NC(N)(CN)CO.N   barrier 53.4 ± 0.6 kcal/mol   energy change 10.7 ± 0.6 kcal/mol
  N=C(CN)CO.NCN   barrier 57.3 ± 0.6 kcal/mol   energy change 12.2 ± 0.6 kcal/mol


Reactions of CC#C[C@@H](OC)[C@H](N)O
  CC#CC(C=O)OC.N   barrier 41.5 ± 0.6 kcal/mol   energy change 16.0 ± 0.6 kcal/mol
  C=O.CC=C=CC(N)O   barrier 50.3 ± 0.6 kcal/mol   energy change 14.2 ± 0.6 kcal/mol
  CC=C=COC.N=CO   barrier 55.8 ± 0.6 kcal/mol   energy change 14.4 ± 0.6 kcal/mol
  CC#CC(C=N)OC.O   barrier 58.3 ± 0.6 kcal/mol   energy change 16.6 ± 0.6 kcal/mol


Reactions of CC(F)O/C(F)=C(\N)F
  C=CF.NC(F)C(=O)F   barrier 45.2 ± 0.6 kcal/mol   energy change 0.6 ± 0.6 kcal/mol
  C=CO/C(F)=C(\N)F.F   barrier 53.7 ± 0.7 kcal/mol   energy change 23.4 ± 0.6 kcal/mol
  CC(F)OC(F)=C=N.F   barrier 67.2 ± 0.6 kcal/mol   energy change 27.6 ± 0.6 kcal/mol
  C/C=[O+]/[C-](F)C(N)(F)F   barrier 70.3 ± 0.6 kcal/mol   energy change 41.9 ± 0.7 kcal/mol


Reactions of C=C(F)SOCCF
  CC(F)=S.O=CCF   barrier 36.5 ± 0.6 kcal/mol   energy change -12.8 ± 0.6 kcal/mol
  FCCOCC(F)=S   barrier 53.1 ± 0.6 kcal/mol   energy change -14.2 ± 0.6 kcal/mol
  C=COSC(=C)F.F   barrier 67.4 ± 0.6 kcal/mol   energy change 11.3 ± 0.6 kcal/mol
  CC=O.FCC(F)=S   barrier 75.7 ± 0.6 kcal/mol   energy change -10.4 ± 0.6 kcal/mol


Reactions of CCCC1CCN1C(C)=O
  CC/C=C\CC/N=C(\C)O   barrier 52.7 ± 0.7 kcal/mol   energy change 7.8 ± 0.7 kcal/mol
  C=C.CCC/C=N/C(C)=O   barrier 75.5 ± 2.1 kcal/mol   energy change 23.5 ± 0.7 kcal/mol
  CCCC1[CH-]C[NH+]1C(C)=O   barrier 97.0 ± 0.7 kcal/mol   energy change 88.4 ± 0.7 kcal/mol


Reactions of CCC(C#CNS)CF
  CCC(C=C=[NH+][S-])CF   barrier 42.8 ± 0.6 kcal/mol   energy change 3.4 ± 0.7 kcal/mol
  CCC(CF)C(S)=C=N   barrier 45.2 ± 2.1 kcal/mol   energy change -26.6 ± 0.6 kcal/mol
  C=C.FCC=C=CNS   barrier 57.3 ± 0.6 kcal/mol   energy change 23.8 ± 0.7 kcal/mol
  C=C(C#CNS)CC.F   barrier 61.9 ± 0.6 kcal/mol   energy change 8.4 ± 0.6 kcal/mol
  CCC=C=C(CF)NS   barrier 76.7 ± 0.6 kcal/mol   energy change -6.8 ± 0.6 kcal/mol


Reactions of N[C@@H](O)O[C@H](Cl)[C@H]1CN1
  Cl.NC(O)O/C=C1/CN1   barrier 54.3 ± 0.6 kcal/mol   energy change 29.6 ± 0.6 kcal/mol
  N[C@@H](O)O[C-](Cl)[C@H]1C[NH2+]1   barrier 66.2 ± 0.7 kcal/mol   energy change 58.0 ± 0.7 kcal/mol
  Cl/C=C1\CN1.NC(O)O   barrier 89.9 ± 0.6 kcal/mol   energy change 30.2 ± 0.6 kcal/mol


Reactions of CC(C)N(C)C(O)Cl
  CC(C)N(C)C=O.Cl   barrier 3.3 ± 0.6 kcal/mol   energy change -4.3 ± 0.6 kcal/mol
  CNC(C)C.O=CCl   barrier 36.9 ± 0.6 kcal/mol   energy change 13.8 ± 0.6 kcal/mol


Reactions of CB(NCS)C(O)O[SiH3]
  CB(C=O)NCS.O[SiH3]   barrier 34.2 ± 0.6 kcal/mol   energy change 11.9 ± 0.6 kcal/mol
  CC(O)B(NCS)O[SiH3]   barrier 34.4 ± 0.6 kcal/mol   energy change -32.7 ± 0.6 kcal/mol
  C[B-]1(C(O)O[SiH3])[NH2+]CS1   barrier 48.5 ± 0.6 kcal/mol   energy change 2.3 ± 0.6 kcal/mol


Reactions of C=C(P)/C(=C\OC)OC
  COC1=C(P)CC1OC   barrier 45.0 ± 0.7 kcal/mol   energy change 2.6 ± 0.6 kcal/mol
  CC/C(P)=C(\C=O)OC   barrier 56.3 ± 0.7 kcal/mol   energy change -21.3 ± 0.6 kcal/mol
  C=[O+][CH-]/C(OC)=C(\C)P   barrier 58.2 ± 0.7 kcal/mol   energy change 40.5 ± 2.1 kcal/mol
  CO/C=C(/OC)C(C)=P   barrier 63.2 ± 0.6 kcal/mol   energy change -2.1 ± 0.6 kcal/mol